Calculated reactions, lowest barriers found (gas phase, no zero-point energy; reactants and products apart; closed-shell steps only; machine-learned potential)

Reactant: C/C=C/C(=C\O)CN
Product: CC/C=C(\C=O)CN
Barrier: 27.6 ± 0.6 kcal/mol
Reaction energy: -6.1 ± 0.6 kcal/mol

Reactant: N/C=C1/NC(CCl)=C=CS1
Product: [NH-]C(=C/N)/[S+]=C\C#CCCl
Barrier: 43.1 ± 2.1 kcal/mol
Reaction energy: 33.8 ± 2.1 kcal/mol

Reactant: CCCNPS.Cc1nsc(Br)c1Cl
Product: CCCNP(S)[C@@]1(Cl)C(C)=NS[C@@H]1Br
Barrier: 43.1 ± 2.2 kcal/mol
Reaction energy: -9.9 ± 1.0 kcal/mol

Reactant: CCCNPS.Cc1nsc(Br)c1Cl
Product: CCCNP(S)[C@@]1(Br)SN=C(C)[C@@H]1Cl
Barrier: 44.5 ± 1.0 kcal/mol
Reaction energy: -10.9 ± 1.0 kcal/mol

Reactant: CCCNPS.Cc1nsc(Br)c1Cl
Product: CC1=C(Cl)C(Br)SN1.CCCN=[PH]=S
Barrier: 55.2 ± 1.0 kcal/mol
Reaction energy: 26.8 ± 1.0 kcal/mol

Reactant: CCCNPS.Cc1nsc(Br)c1Cl
Product: CCCN(PS)C1(C)NSC(Br)=C1Cl
Barrier: 61.5 ± 1.0 kcal/mol
Reaction energy: 12.7 ± 1.0 kcal/mol

Reactant: CC#C[SiH](O)C(=S)OC
Product: C=C=C1[Si@@H](O)[C@@]1(S)OC
Barrier: 57.4 ± 0.7 kcal/mol
Reaction energy: 47.3 ± 0.6 kcal/mol

Reactant: CC#C[SiH](O)C(=S)OC
Product: CC#C/[Si](O)=C(\S)OC
Barrier: 59.5 ± 0.6 kcal/mol
Reaction energy: 39.8 ± 0.6 kcal/mol

Reactant: CC#C[SiH](O)C(=S)OC
Product: CC#C[Si@@]1(O)S[C@H]1OC
Barrier: 64.1 ± 0.6 kcal/mol
Reaction energy: -2.6 ± 0.6 kcal/mol

Reactant: CC#C[SiH](O)C(=S)OC
Product: COC1SC(C)=C=[Si]1O
Barrier: 73.4 ± 0.6 kcal/mol
Reaction energy: 47.8 ± 0.6 kcal/mol

Reactant: CC#C[SiH](O)C(=S)OC
Product: C#CC.COC(=S)[SiH]=O
Barrier: 76.0 ± 0.7 kcal/mol
Reaction energy: 56.5 ± 0.6 kcal/mol

Reactant: CC#C[SiH](O)C(=S)OC
Product: C#CC.COC1=[Si](O)S1
Barrier: 84.4 ± 0.6 kcal/mol
Reaction energy: 49.0 ± 0.6 kcal/mol

Reactant: CC#C[SiH](O)C(=S)OC
Product: COc1sc(C)c[si]1O
Barrier: 84.5 ± 0.7 kcal/mol
Reaction energy: 12.2 ± 0.7 kcal/mol